Computed reactions and their energies (electronic energies, gas phase; reactants and products apart; machine-learned potential)

reaction, reaction energy (kcal/mol)
Cl[SiH2]c1cccs1.Oc1ccccc1>>O=C1C=CC=C[C@@H]1[C@H]1C=CS[C@@H]1[SiH2]Cl,16.6 ± 1.0
Cl[SiH2]c1cccs1.Oc1ccccc1>>OC1=C[C@@H]([Si@@H](Cl)c2cccs2)C=CC1,-2.8 ± 1.0
Cl[SiH2]c1cccs1.Oc1ccccc1>>OC1=CCC=C[C@@H]1[Si@H](Cl)c1cccs1,-1.6 ± 1.0
Cl[SiH2]c1cccs1.Oc1ccccc1>>OC1([SiH](Cl)c2cccs2)C=CCC=C1,5.7 ± 1.0
CS.O=C(O)[SiH2]Cl>>CSC(=O)[SiH2]Cl.O,0.9 ± 0.5
CS.O=C(O)[SiH2]Cl>>CS[SiH](Cl)C(=O)O.[H][H],-12.5 ± 0.5